Computed reactant, transition state and product (gas phase, no zero-point energy; ±1 kcal/mol)

CN(C)C(=C=O)Cc1ccc(F)cc1 → CN(C)/C(C=O)=C\c1ccc(F)cc1 ([1,3] hydrogen shift)

26
reactant, positions in Å
C -0.60 -1.04 -0.99
C 0.64 -1.37 -0.21
C -1.59 -1.92 -1.09
O -2.51 -2.64 -1.11
N -0.69 0.21 -1.67
C -2.04 0.70 -1.81
C 0.01 0.19 -2.95
C 0.85 -0.46 0.98
C 2.09 0.11 1.21
C 2.32 0.93 2.32
C 1.26 1.17 3.18
F 1.46 1.97 4.24
C 0.01 0.63 2.97
C -0.19 -0.19 1.87
H 1.51 -1.31 -0.86
H 0.59 -2.41 0.13
H -2.67 0.06 -2.44
H -2.02 1.69 -2.26
H -2.50 0.78 -0.82
H 0.02 1.20 -3.36
H -0.48 -0.48 -3.67
H 1.03 -0.13 -2.81
H 2.91 -0.08 0.52
H 3.28 1.39 2.50
H -0.79 0.85 3.67
H -1.17 -0.62 1.69

26
transition state, 51 kcal/mol above the reactant
C -0.67 -1.10 -0.94
C 0.57 -1.31 -0.21
C -1.24 -2.37 -0.84
O -2.26 -2.99 -0.68
N -1.07 0.04 -1.57
C -2.49 0.19 -1.84
C -0.19 0.67 -2.53
C 0.96 -0.37 0.85
C 2.30 -0.08 1.12
C 2.66 0.80 2.13
C 1.66 1.38 2.88
F 1.99 2.23 3.86
C 0.31 1.11 2.67
C -0.03 0.23 1.65
H 1.40 -1.80 -0.70
H -0.03 -2.68 -0.18
H -2.78 -0.31 -2.77
H -2.72 1.25 -1.94
H -3.06 -0.23 -1.02
H -0.34 1.75 -2.52
H -0.38 0.31 -3.55
H 0.85 0.46 -2.27
H 3.07 -0.55 0.51
H 3.69 1.04 2.33
H -0.43 1.57 3.30
H -1.07 -0.01 1.47

26
product, -11 kcal/mol relative to the reactant
C -0.58 -1.33 -0.76
C 0.60 -1.22 -0.10
C -0.79 -2.63 -1.44
O -1.67 -2.88 -2.23
N -1.51 -0.29 -0.88
C -2.91 -0.63 -1.09
C -1.09 0.83 -1.70
C 1.15 -0.12 0.68
C 2.50 -0.18 1.03
C 3.10 0.80 1.81
C 2.31 1.85 2.25
F 2.87 2.81 3.01
C 0.97 1.94 1.94
C 0.39 0.96 1.15
H 1.25 -2.09 -0.18
H -0.04 -3.39 -1.17
H -3.15 -0.84 -2.13
H -3.52 0.22 -0.76
H -3.18 -1.49 -0.49
H -1.70 1.71 -1.46
H -1.20 0.62 -2.76
H -0.05 1.08 -1.50
H 3.10 -1.02 0.69
H 4.14 0.76 2.08
H 0.39 2.78 2.31
H -0.66 1.01 0.90

Changing bonds at start, saddle and product (Å; atoms numbered as listed): C2-H16 1.09, 1.49, 2.50; C3-H16 2.54, 1.42, 1.10